Computed reactions and barriers (gas phase, electronic energies; reactants and products apart; closed-shell steps only)

reactant: C=N[C:1]1([Cl:2])C[CH2:3]C=C1C
product: C=N[C:1]1=C(C)C=[CH:3]C1.[ClH:2]
bonds: broken C1–Cl2, C3–H4; formed Cl2–H4
reaction energy: 65 ± 3 kJ/mol
barrier: 130 ± 3 kJ/mol

reactant: CC1=[CH:4]CC[C:3]1(Cl)[N:2]=[CH2:1]
product: CC1=[C:3](Cl)CC[CH2:4]1.[CH:1]#[N:2]
bonds: broken C1–H5, N2–C3; formed C4–H5
reaction energy: 25 ± 3 kJ/mol
barrier: 211 ± 3 kJ/mol

reactant: Cl[C:2]1(N=[CH2:1])CCC=[C:3]1[CH3:4]
product: Cl/[C:2](CCC=[C:3]=[CH2:4])=N\[CH3:1]
bonds: broken C2–C3, C4–H5; formed C1–H5
reaction energy: 119 ± 3 kJ/mol
barrier: 258 ± 3 kJ/mol

reactant: CC1=CCCC1(Cl)[N:2]=[CH2:1]
product: CC1=CCCC1(Cl)[NH:2][CH:1]
bonds: broken C1–H3; formed N2–H3
reaction energy: 162 ± 3 kJ/mol
barrier: 351 ± 3 kJ/mol

* * *

reactant: F[C:1]1=[N:2]CC1.NO[C:3]#C[OH:4]
product: NO[C:3](=C=[O:4])[C:1]1(F)CC[NH:2]1
bonds: broken O4–H5; formed C1–C3, N2–H5
reaction energy: -247 ± 3 kJ/mol
barrier: -1 ± 3 kJ/mol

reactant: FC1=[N:1]C[CH2:2]1.NO[C:3]#[C:4]O
product: NO/[CH:3]=[C:4](\O)[N:1]1C[CH:2]=C1F
bonds: broken C2–H5; formed N1–C4, H5–C3
reaction energy: -189 ± 3 kJ/mol
barrier: 129 ± 3 kJ/mol

* * *

reactant: CC1(C)C[SiH2][CH:1]([S:2][CH:3]=O)C1=[O:4]
product: CC1(C)C[SiH2][CH:1]=C1[OH:4].O=[C:3]=[S:2]
bonds: broken C1–S2, C3–H5; formed O4–H5
reaction energy: -20 ± 3 kJ/mol
barrier: 224 ± 3 kJ/mol

reactant: CC1(C)C[SiH2][CH:1](SC=O)C1=[O:2]
product: CC1(C)C[SiH2][C:1](SC=O)=C1[OH:2]
bonds: broken C1–H3; formed O2–H3
reaction energy: 7 ± 3 kJ/mol
barrier: 295 ± 3 kJ/mol

reactant: CC1(C)C[SiH2:1]C([S:2][CH:3]=O)C1=O
product: CC1(C)C[Si@@H:1]([CH:3]=O)[C@@H]([SH:2])C1=O
bonds: broken Si1–H4, S2–C3; formed Si1–C3, S2–H4
reaction energy: 43 ± 3 kJ/mol
barrier: 320 ± 3 kJ/mol

reactant: C[C:1]1(C)C[SiH2][CH:2](SC=O)[C:3]1=O
product: C[CH:1](C)C[SiH2][C:2](SC=O)=[C:3]=O
bonds: broken C1–C3, C2–H4; formed C1–H4
reaction energy: 62 ± 3 kJ/mol
barrier: 339 ± 3 kJ/mol

* * *

reactant: C/C(=[CH:1]\O)[CH:2]1C[SiH2:3]1
product: CC1=[CH:2]C[SiH2:3][CH:1]1O
bonds: broken C2–Si3; formed C1–Si3
reaction energy: -115 ± 2 kJ/mol
barrier: 150 ± 2 kJ/mol

reactant: C/[C:1](C1C[SiH2:3]1)=[CH:2]\O
product: C[C@:1]1([CH2:2]O)[C@H]2C[Si@H:3]21
bonds: broken Si3–H4; formed C1–Si3, C2–H4
reaction energy: 3 ± 2 kJ/mol
barrier: 174 ± 2 kJ/mol

* * *

reactant: C1CN(C(=[NH:1])[OH:2])S1
product: C1CN(C([NH2:1])=[O:2])S1
bonds: broken O2–H3; formed N1–H3
reaction energy: -65 ± 2 kJ/mol
barrier: 138 ± 2 kJ/mol

reactant: N=[C:1]([OH:2])[N:3]1CCS1
product: C1C[NH:3]S1.N=[C:1]=[O:2]
bonds: broken C1–N3, O2–H4; formed N3–H4
reaction energy: 36 ± 2 kJ/mol
barrier: 171 ± 2 kJ/mol

reactant: O[C:2](=[NH:1])[N:3]1[CH2:4][CH2:5][S:6]1
product: O[C:2]12[NH:1][S:6]1=[N:3]2.[CH2:4]=[CH2:5]
bonds: broken N3–C4, C5–S6; formed N1–S6, C2–S6
reaction energy: 136 ± 2 kJ/mol
barrier: 237 ± 2 kJ/mol

reactant: OC(=[NH:1])[N:2]1SC[CH2:3]1
product: OC1=[N:2]SC[CH2:3][NH:1]1
bonds: broken N2–C3; formed N1–C3
reaction energy: -100 ± 2 kJ/mol
barrier: 290 ± 2 kJ/mol

* * *

reactant: C[C@H]1[C@@H](F)[C@H]2[C@H:1]([CH3:2])[N:3]12
product: C[C@H]1[C@@H](F)[C@@H]([CH:1]=[CH2:2])[NH:3]1
bonds: broken C1–N3, C2–H4; formed N3–H4
reaction energy: -25 ± 2 kJ/mol
barrier: 290 ± 2 kJ/mol

reactant: C[C@H]1[C@@H:3]2[C@H:2](F)[C@H:1](C)[N:4]12
product: CC(/[CH:3]=[CH:2]\F)/[N:4]=[CH:1]\C
bonds: broken C1–C2, C3–N4
reaction energy: -55 ± 2 kJ/mol
barrier: 292 ± 9 kJ/mol

reactant: C[C@H]1[C@@H]2[C@H](F)[C@H:2]([CH3:1])[N:3]21
product: C[C@H]1[C@H]([C@H](F)[CH:2]=[CH2:1])[NH:3]1
bonds: broken C1–H4, C2–N3; formed N3–H4
reaction energy: -17 ± 2 kJ/mol
barrier: 344 ± 2 kJ/mol

* * *

reactant: CN(C=O)C(=C=[NH:2])[OH:1]
product: CN(C=O)C(=C=[NH2+:2])[O-:1]
bonds: broken O1–H3; formed N2–H3
reaction energy: -14 ± 2 kJ/mol
barrier: 122 ± 2 kJ/mol

reactant: C[N:1](C=[O:2])[C:3](=C=N)[OH:4]
product: C/[N:1]=C/[OH:2].N=C=[C:3]=[O:4]
bonds: broken N1–C3, O4–H5; formed O2–H5
reaction energy: 149 ± 3 kJ/mol
barrier: 130 ± 3 kJ/mol

reactant: CN(C=O)C([OH:1])=[C:2]=N
product: CN(C=O)C(=[O:1])[CH:2]=N
bonds: broken O1–H3; formed C2–H3
reaction energy: -141 ± 2 kJ/mol
barrier: 157 ± 2 kJ/mol

reactant: CN(C=O)C(=C=[NH:2])[OH:1]
product: CN(C=O)C(C#[N:2])=[O:1].[H:3][H:4]
bonds: broken O1–H3, N2–H4; formed H3–H4
reaction energy: -51 ± 2 kJ/mol
barrier: 240 ± 2 kJ/mol

reactant: CN(C=O)[C:1](O)=[C:2]=[NH:3]
product: CN(C=O)[C:1]1(O)[CH:2]=[N:3]1
bonds: broken N3–H4; formed C1–N3, C2–H4
reaction energy: 15 ± 2 kJ/mol
barrier: 265 ± 2 kJ/mol

* * *

reactant: C=C[C:3]1=C[NH:4]O1.FC1S[CH:2]=[CH:1]1
product: C=C[C@:3]1([C@@H:1]2[C@@H](F)S[CH2:2]2)C=[N:4]O1
bonds: broken N4–H5; formed C1–C3, C2–H5
reaction energy: -174 ± 3 kJ/mol
barrier: 93 ± 3 kJ/mol

reactant: C=C[C:3]1=C[NH:4]O1.FC1S[CH:2]=[CH:1]1
product: C=C[C@@:3]1([C@@H:1]2[C@@H](F)S[CH2:2]2)C=[N:4]O1
bonds: broken N4–H5; formed C1–C3, C2–H5
reaction energy: -173 ± 3 kJ/mol
barrier: 107 ± 3 kJ/mol

* * *

reactant: NC/C([NH2:1])=[CH:2]/[OH:3]
product: NCC(=[NH:1])[CH2:2][OH:3]
bonds: broken N1–H4, O3–H5; formed C2–H5, O3–H4
reaction energy: -12 ± 2 kJ/mol
barrier: 260 ± 2 kJ/mol

reactant: N/C(=C\[OH:3])[CH2:2][NH2:1]
product: NC(C=[O:3])=[CH2:2].[NH3:1]
bonds: broken N1–C2, O3–H4; formed N1–H4
reaction energy: 5 ± 2 kJ/mol
barrier: 284 ± 2 kJ/mol

reactant: NC/C(=C/[OH:2])[NH2:1]
product: NCC(C=[O:2])=[NH:1].[H:3][H:4]
bonds: broken N1–H3, O2–H4; formed H3–H4
reaction energy: 102 ± 2 kJ/mol
barrier: 316 ± 2 kJ/mol

reactant: N/C(=C\[OH:2])[CH2:1]N
product: N/C(C=[O:2])=[CH:1]/N.[H:3][H:4]
bonds: broken C1–H3, O2–H4; formed H3–H4
reaction energy: 81 ± 2 kJ/mol
barrier: 391 ± 2 kJ/mol

reactant: N/C(=C\O)[CH2:2][NH2:1]
product: N/C(=C\O)[CH:2]=[NH:1].[H:3][H:4]
bonds: broken N1–H3, C2–H4; formed H3–H4
reaction energy: 98 ± 2 kJ/mol
barrier: 437 ± 2 kJ/mol

* * *

reactant: N[C@@]12C(=O)[O:3][C@@H:2](/C1=C/F)[CH2:1]2
product: NC1(C(=O)[OH:3])/C(=C\F)[CH:2]=[CH:1]1
bonds: broken C1–H4, C2–O3; formed O3–H4
reaction energy: -12 ± 3 kJ/mol
barrier: 244 ± 9 kJ/mol

reactant: O=C1O[C@H]2/C(=C/F)[C@:2]1([NH2:1])[CH2:3]2
product: O=C1OC([CH3:3])/C(=C/F)[C:2]1=[NH:1]
bonds: broken N1–H4, C2–C3; formed C3–H4
reaction energy: -101 ± 3 kJ/mol
barrier: 355 ± 3 kJ/mol

reactant: N[C@@]12C[C@@H:1](OC1=O)/[C:2]2=[CH:3]/[F:4]
product: N[C@@]12C[C@@H:1](OC1=O)[CH:3]=[C:2]2[F:4]
bonds: broken C1–C2, C3–F4; formed C1–C3, C2–F4
reaction energy: -99 ± 3 kJ/mol
barrier: 407 ± 3 kJ/mol

* * *

reactant: CC/[C:1](C(C)(S)[SiH3:3])=[N:2]\C
product: CC[C@H:1]1[C@@](C)(S)[SiH2:3][N:2]1C
bonds: broken Si3–H4; formed C1–H4, N2–Si3
reaction energy: -48 ± 3 kJ/mol
barrier: 270 ± 3 kJ/mol

reactant: CC/C(=N\[CH3:1])[C:2](C)([SiH3])[SH:3]
product: CC/C(N=[CH2:1])=[C:2](\C)[SiH3].[SH2:3]
bonds: broken C1–H4, C2–S3; formed S3–H4
reaction energy: 91 ± 3 kJ/mol
barrier: 284 ± 9 kJ/mol

reactant: CC/C(=N\[CH3:1])[C:2](C)(S)[SiH3:3]
product: CC/C(N=[CH2:1])=[C:2](\C)S.[SiH4:3]
bonds: broken C1–H4, C2–Si3; formed Si3–H4
reaction energy: 127 ± 3 kJ/mol
barrier: 307 ± 3 kJ/mol

reactant: CC/C(=N\C)[C:1](C)([SiH3:2])[SH:3]
product: CC/C(=N\C)[C:1](C)=[S:3].[SiH4:2]
bonds: broken C1–Si2, S3–H4; formed Si2–H4
reaction energy: 101 ± 3 kJ/mol
barrier: 310 ± 3 kJ/mol

reactant: CC([SiH3])(S)/C(=N/[CH3:3])[CH2:2][CH3:1]
product: CC([SiH3])(S)C(N=[CH2:3])=[CH2:2].[CH4:1]
bonds: broken C1–C2, C3–H4; formed C1–H4
reaction energy: 90 ± 3 kJ/mol
barrier: 346 ± 3 kJ/mol

* * *

reactant: N[C@@H](F)[C@@H:1]([NH2:2])[Cl:3]
product: NC(F)[CH:1]=[NH:2].[ClH:3]
bonds: broken C1–Cl3, N2–H4; formed Cl3–H4
reaction energy: 87 ± 2 kJ/mol
barrier: 124 ± 2 kJ/mol

reactant: N[C@@H](Cl)[C@@H:2]([NH2:1])[F:3]
product: NC(Cl)[CH:2]=[NH:1].[FH:3]
bonds: broken N1–H4, C2–F3; formed F3–H4
reaction energy: 79 ± 2 kJ/mol
barrier: 205 ± 2 kJ/mol

reactant: N[C@@H:1]([F:2])[C@@H:3](N)Cl
product: N/[CH:1]=[C:3](\N)Cl.[FH:2]
bonds: broken C1–F2, C3–H4; formed F2–H4
reaction energy: 83 ± 2 kJ/mol
barrier: 206 ± 2 kJ/mol